Computed reactions, easiest found (electronic energies, gas phase; reactants and products apart; closed-shell steps only; machine-learned potential)

reaction, barrier, reaction energy (kJ/mol)
CC#Cc1cc(COC)[nH]n1>>C=C1CC(C#CC)=NN1.C=O  269 ± 3  139 ± 3
CC#Cc1cc(COC)[nH]n1>>C=C=C=C1C=C(COC)NN1  305 ± 3  167 ± 3
CC#Cc1cc(COC)[nH]n1>>C.CC#Cc1cc(C=O)[nH]n1  383 ± 9  -17 ± 3
C=C(N)[C@]1(CN)C[C@H]1C>>CC1CCC(N)=C1CN  241 ± 9  -99 ± 3
C=C(N)[C@]1(CN)C[C@H]1C>>C=C(N)/C(=C\N)C(C)C  273 ± 9  -45 ± 3
C=C(N)[C@]1(CN)C[C@H]1C>>CC(=N)[C@]1(CN)C[C@H]1C  275 ± 3  -13 ± 3
C=C(N)[C@]1(CN)C[C@H]1C>>C=C(N)C(/C=C/C)CN  280 ± 3  -15 ± 3
C=C(N)[C@]1(CN)C[C@H]1C>>C=C(N)C(CN)=C(C)C  285 ± 9  -29 ± 3
C=C(N)[C@]1(CN)C[C@H]1C>>[CH-]=C([NH3+])[C@]1(CN)C[C@H]1C  335 ± 3  312 ± 3
C=C=C(N)C(C)(O)ON>>C=C[C@]1(N)NO[C@@]1(C)O  159 ± 3  -47 ± 3
C=C=C(N)C(C)(O)ON>>C=CC(N)(ON)C(C)=O  169 ± 3  -80 ± 3
C=C=C(N)C(C)(O)ON>>C=C/C(N)=C(\C)O.N=O  177 ± 3  54 ± 3
C=C=C(N)C(C)(O)ON>>C=CC(=N)C(C)(O)ON  184 ± 3  -74 ± 3
C=C=C(N)C(C)(O)ON>>C=C=C(N)C(C)=O.NO  185 ± 3  35 ± 3
C=C=C(N)C(C)(O)ON>>CC#CN.CC(=O)ON  193 ± 3  16 ± 3
C=C=C(N)C(C)(O)ON>>C=C(O)ON.CC#CN  292 ± 3  125 ± 3
C=CC[SiH2]C.CC/C=C/Cl>>C/C=C/C(Cl)CCC[SiH2]C  150 ± 3  -106 ± 3
C=C(O)B1OCCC=CS1>>C=C1O[B-]12OCCCC=[S+]2  255 ± 3  163 ± 3
C=C(O)B1OCCC=CS1>>CC(=[OH+])[B-]12OCC=CC1S2  257 ± 3  81 ± 3
C=C(O)B1OCCC=CS1>>CC(=O)B1OCCC=CS1  264 ± 3  -14 ± 3
C=C(O)B1OCCC=CS1>>O[C@]12C[C@@H]3CCOB1S[C@@H]32  364 ± 3  130 ± 3
C=C(O)B1OCCC=CS1>>C=C(O)BOCCC=C=S  398 ± 3  178 ± 3
Cc1cc(C#N)[nH]n1>>Cc1cc(C#N)n[nH]1  214 ± 2  -4 ± 2
Cc1cc(C#N)[nH]n1>>CC1=CC(C#N)N=N1  243 ± 2  130 ± 2
Cc1cc(C#N)[nH]n1>>CC1=CC(=C=N)N=N1  353 ± 2  174 ± 2
Cc1cc(C#N)[nH]n1>>C=C=NNC(=C)C#N  562 ± 2  263 ± 2
C=N[C@H]1C[C@@]1(Cl)SC>>C/N=C\C=C(\Cl)SC  206 ± 2  -40 ± 2
C=N[C@H]1C[C@@]1(Cl)SC>>C=N/C=C/C(Cl)SC  238 ± 2  -38 ± 2
C=CC#COO.CON[SiH2]C>>CON[SiH](C)CC=C=COO  122 ± 3  -173 ± 3
C=CC#COO.CON[SiH2]C>>CC=C=C(OO)[SiH](C)NOC  150 ± 3  -187 ± 3
Fc1cc[nH]n1>>Fc1ccn[nH]1  214 ± 2  16 ± 2
Fc1cc[nH]n1>>FC1=CCN=N1  224 ± 2  114 ± 2
Fc1cc[nH]n1>>FC1=N[NH2+][C-]=C1  366 ± 2  281 ± 2
CC12OC13N=NC(F)=C23>>CC(=O)C1=C=NN=C1F  54 ± 3  17 ± 3
C=C(Cl)CN.N#CN1NO1>>N=C(C/C(Cl)=C\N)N1NO1  119 ± 3  -124 ± 3
C=C(Cl)CN.N#CN1NO1>>N/C=C(\Cl)C/N=C/N1NO1  139 ± 3  -100 ± 3
C=C(Cl)CN.N#CN1NO1>>C=C(Cl)CNC(=N)N1NO1  154 ± 3  -131 ± 3
C/C(=C(/N)F)C(C)CCN>>CC(=C=N)C(C)CCN.F  234 ± 3  104 ± 3